Computed activation energies (electronic energies, gas phase; relative to separate molecules; closed-shell steps only; ±0.9 kcal/mol)

{"reactant": "CCC1C=C1N.NNCOCS", "reactions_kcal_mol": [{"product": "CCC1CC1=N.NNCOCS", "barrier": 42}]}